Computed activation energies (gas phase, no zero-point energy; closed-shell steps only)

C[C@@H]1C[C@H]1C(=O)C=N
1. CC1CC=C(C=N)O1; activation energy 52.2 ± 0.6 kcal/mol
2. C/C=C/C=C(\O)C=N; activation energy 61.0 ± 0.6 kcal/mol
3. C=C(C)/C=C(\O)C=N; activation energy 65.1 ± 0.7 kcal/mol
4. C[C@@H]1C[C@H]1[C@]1(O)C=N1; activation energy 94.9 ± 0.6 kcal/mol

C/C=C1/CCP1F
1. CC1P(F)C12CC2; activation energy 59.0 ± 0.5 kcal/mol
2. C/C=C1/CC=P1.F; activation energy 64.9 ± 0.5 kcal/mol

S=C=C1CCC12CO2
1. S=C1OCC2=C1CC2; activation energy 39.6 ± 0.6 kcal/mol
2. O=CC1CCC1=C=S; activation energy 46.6 ± 2.1 kcal/mol
3. O=CC1=C(C=S)CC1; activation energy 48.8 ± 0.6 kcal/mol
4. O=C1CCC(=C=S)C1; activation energy 51.4 ± 2.1 kcal/mol
5. OCC1=CCC1=C=S; activation energy 61.6 ± 0.7 kcal/mol
6. S=CC1=CCC12CO2; activation energy 83.2 ± 0.6 kcal/mol